Calculated start, saddle point and product (gas phase, electronic energies; from a machine-learned potential, ±5 kJ/mol)

ClC1=C2SC12 → S=C1C=C1Cl (ring opening)

6
reactant, positions in Å
Cl 0.0 2.0 -1.2
C -0.2 0.7 -0.1
C -1.2 -0.2 0.1
S -0.4 -1.2 1.4
C 0.6 -0.4 0.3
H 1.3 -0.9 -0.3

6
transition state, 135 kJ/mol above the reactant
Cl -0.2 2.3 -1.0
C -0.1 0.7 -0.4
C -0.9 -0.2 0.2
S -0.7 -1.2 1.6
C 0.7 -0.3 0.1
H 1.2 -1.2 -0.3

6
product, -147 kJ/mol relative to the reactant
Cl -0.4 2.2 -0.9
C -0.1 0.7 -0.3
C -0.4 -0.4 0.6
S -1.4 -1.1 1.6
C 0.8 -0.4 -0.2
H 1.7 -0.9 -0.5

Bond lengths, start to saddle to product (Å; atoms in order): S4–C5 1.74, 2.25, 2.95